Computed barriers for different R in [R]C=CN(C)C with formic acid (addition) (gas phase, no zero-point energy; relative to separate molecules; lowest routes found; machine-learned potential, ±3 kJ/mol)

R = carboxy: CN(C)/C=C/C(=O)O.O=CO → CN(C)C(CC(=O)O)OC=O

| R | barrier relative to R = H (kJ/mol) | reaction energy (kJ/mol) |
|---|---|---|
| H | 0 | -72 |
| difluoromethyl | 9 | -61 |
| chloro | 14 | -68 |
| fluoro | 19 | -75 |
| 4-cyanophenyl | 27 | -48 |
| cyano | 31 | -39 |
| carboxy | 31 | -36 |
| methoxy | 41 | -62 |
(R = H: 36 kJ/mol)